Lowest calculated barriers found (electronic energies, gas phase; relative to separate molecules; products apart, ions in contact; closed-shell steps only; from a machine-learned potential)

Start: C=C(C#CO)C(CC)C(C)C
  CCC(C(C)=C=C=O)C(C)C   Ea = 58 ± 1 kcal/mol, ΔE -20 ± 1 kcal/mol  ([1,5] hydrogen shift)
  C=C(C=C=O)C(CC)C(C)C   Ea = 60 ± 1 kcal/mol, ΔE -31 ± 1 kcal/mol

Start: CCNC(N)C[SiH2]C
  C=CNCC.C[SiH2]N   Ea = 43 ± 1 kcal/mol, ΔE +2 ± 1 kcal/mol
  CC/N=C/C[SiH2]C.N   Ea = 60 ± 1 kcal/mol, ΔE +9 ± 1 kcal/mol  (loss of ammonia)

Start: CNCC(C)(C)SSCS
  C=S.CNCC(C)(C)SS   Ea = 50 ± 1 kcal/mol, ΔE +27 ± 1 kcal/mol
  CNCC(C)(C)S.S=CS   Ea = 73 ± 1 kcal/mol, ΔE +23 ± 1 kcal/mol
  C=NC.CC(C)SSCS   Ea = 104 ± 1 kcal/mol, ΔE +22 ± 1 kcal/mol

Start: C#C/N=C(\C)C(C)(Cl)/C=C/C
  C#C/N=C(\C)C(=C)/C=C/C.Cl   Ea = 45 ± 1 kcal/mol, ΔE +17 ± 1 kcal/mol  (loss of hydrogen chloride)

Start: CSCC(C)=O.N=CCC(N)=O
  C.CSCC(=O)/N=C\CC(N)=O   Ea = 90 ± 1 kcal/mol, ΔE -4 ± 1 kcal/mol

Start: C=C(N)P(C)C.NCC(P)=S
  CP(C)C(N)CSC(=P)CN   Ea = 20 ± 1 kcal/mol, ΔE -19 ± 1 kcal/mol  (addition)

Start: C=C1CC1(CO)CCC
  C=O.CCCC1=C(C)C1   Ea = 54 ± 1 kcal/mol, ΔE +30 ± 1 kcal/mol  (loss of formaldehyde)
  C=CCC1(CCC)CO1   Ea = 69 ± 1 kcal/mol, ΔE -7 ± 1 kcal/mol
  CCC[C@]12CO[C@@]1(C)C2   Ea = 72 ± 1 kcal/mol, ΔE 0 ± 1 kcal/mol

Start: CC(=O)CBO.FN1N2NN12
  C=C(O)CBO.F.N#N.N#N   Ea = 8 ± 2 kcal/mol, ΔE -199 ± 1 kcal/mol

Start: CC1=C(N)CS1.CCNSO
  CC1=[S+]CC1N.CCNS[O-]   Ea = 39 ± 2 kcal/mol, ΔE +28 ± 2 kcal/mol  (hydrogen transfer between molecules)
  C[C@H]1SC[C@]1(N)CCNSO   Ea = 86 ± 2 kcal/mol, ΔE -20 ± 1 kcal/mol  (addition)

Start: C[C@H]1CO[C@@]2(CC2=O)C1=O
  CC1COC(C=C=O)=C1O   Ea = 32 ± 1 kcal/mol, ΔE -12 ± 1 kcal/mol
  C=C1OCC(C)C(=O)C1=O   Ea = 53 ± 1 kcal/mol, ΔE -22 ± 1 kcal/mol
  CC1=C(O)C2(CC2=O)OC1   Ea = 80 ± 1 kcal/mol, ΔE +11 ± 1 kcal/mol

Start: C=CC(C)(C=C(C)C)CC
  C=C(C)[C@H]1[C@@H](C)[C@]1(C)CC   Ea = 41 ± 1 kcal/mol, ΔE +3 ± 1 kcal/mol
  CCC1(C)C=C(C)CCC1   Ea = 70 ± 2 kcal/mol, ΔE -24 ± 1 kcal/mol

Start: NC1N=N1.S=C1CCCS1
  NC1NN1SC1=CCCS1   Ea = 27 ± 1 kcal/mol, ΔE +4 ± 1 kcal/mol  (addition)
  SC1(NC2N=N2)CCCS1   Ea = 32 ± 1 kcal/mol, ΔE -7 ± 1 kcal/mol  (addition)
  NC1=NN1C1(S)CCCS1   Ea = 40 ± 1 kcal/mol, ΔE -4 ± 1 kcal/mol  (addition)
  S=C(CCCS)NC1N=N1   Ea = 40 ± 1 kcal/mol, ΔE -6 ± 1 kcal/mol